Easiest reactions found, calculated (gas phase, electronic energies; relative to separate molecules; closed-shell steps only; from a machine-learned potential)

CSC1=COC1.O=C(C=S)CS
  CS[C@H]1CO[C@@H]1O/C(C=S)=C\S   ΔE = -24.7 ± 0.8 kcal/mol   barrier 25.5 ± 0.8 kcal/mol  (addition)
  CSC1(SCC(=O)C=S)COC1   ΔE = -27.5 ± 0.8 kcal/mol   barrier 40.1 ± 2.2 kcal/mol  (addition)

* * *

FC1=CCO[C]1
  C=CC(F)=C=O   ΔE = -25.6 ± 0.4 kcal/mol   barrier 16.6 ± 0.4 kcal/mol  (ring opening)
  FC1=C[C@H]2O[C@@H]12   ΔE = 9.9 ± 0.4 kcal/mol   barrier 70.5 ± 0.4 kcal/mol

* * *

CC(C)/C(N)=C/F
  CC(C)=C(N)CF   ΔE = -0.1 ± 0.5 kcal/mol   barrier 71.0 ± 0.5 kcal/mol  ([1,3] hydrogen shift)
  C[C@H]1C[C@@]1(N)CF   ΔE = 9.4 ± 0.5 kcal/mol   barrier 73.7 ± 0.6 kcal/mol
  CC(C)=C([NH3+])[CH-]F   ΔE = 66.7 ± 0.5 kcal/mol   barrier 79.7 ± 0.5 kcal/mol  ([1,3] hydrogen shift)
  CC1(C)[C@H](N)[C@H]1F   ΔE = 11.7 ± 0.5 kcal/mol   barrier 82.1 ± 0.5 kcal/mol